Calculated reaction path (gas phase, no zero-point energy; machine-learned potential, ±2 kJ/mol)

C=C=NCNC(C)C → C=NC(C)C.CC#N

20
reactant, positions in Å
C 1.840 -2.015 -1.371
C 0.932 -2.149 -0.428
N 0.084 -2.318 0.429
C -0.315 -1.230 1.357
N 0.133 0.095 1.058
C -0.453 0.712 -0.137
C -1.859 1.202 0.172
C 0.442 1.861 -0.562
H 2.874 -2.228 -1.158
H 1.543 -1.728 -2.367
H 0.059 -1.532 2.333
H -1.400 -1.253 1.396
H 1.143 0.113 0.996
H -0.506 -0.007 -0.963
H -2.304 1.657 -0.712
H -2.511 0.389 0.489
H -1.824 1.942 0.971
H 1.436 1.501 -0.829
H 0.538 2.579 0.254
H 0.025 2.376 -1.426

20
transition state, 103 kJ/mol above the reactant
C 1.427 -2.182 -0.748
C 0.305 -2.604 -0.055
N -0.636 -2.679 0.653
C -0.105 -0.591 1.553
N 0.498 0.020 0.580
C -0.223 0.827 -0.421
C -1.708 0.962 -0.146
C 0.468 2.178 -0.518
H 2.363 -2.658 -0.480
H 1.293 -2.008 -1.808
H 0.491 -1.173 2.237
H -1.133 -0.383 1.797
H 1.266 -0.611 0.116
H -0.094 0.293 -1.364
H -2.161 1.529 -0.956
H -2.197 -0.009 -0.097
H -1.895 1.504 0.781
H 1.532 2.057 -0.715
H 0.352 2.727 0.416
H 0.033 2.768 -1.322

20
product, -55 kJ/mol relative to the reactant
C 1.518 -2.499 -0.876
C 0.300 -2.979 -0.236
N -0.668 -3.342 0.283
C -0.064 -0.242 1.688
N 0.505 0.245 0.665
C -0.273 1.024 -0.300
C -1.765 1.150 -0.038
C 0.384 2.394 -0.406
H 2.347 -3.159 -0.636
H 1.383 -2.479 -1.955
H 0.536 -0.814 2.387
H -1.124 -0.136 1.912
H 1.729 -1.494 -0.512
H -0.133 0.509 -1.255
H -2.226 1.705 -0.853
H -2.253 0.177 0.024
H -1.960 1.696 0.886
H 1.449 2.291 -0.603
H 0.262 2.937 0.532
H -0.070 2.979 -1.205

Bond lengths, start to saddle to product (Å; atoms in order): N3–C4 1.49, 2.33, 3.46; N5–H13 1.01, 1.10, 2.43; C1–H13 3.26, 1.80, 1.09